Loss of hydrogen sulfide: 10 computed examples (electronic energies, gas phase; products apart; closed-shell steps only; ±0.6 kcal/mol)

reaction energy in kcal/mol
C[C@]1(S)N[C@@H](N)N1O>>CC1=[N+]([O-])C(N)N1.S  19.4
C[C@]1(S)N[C@@H](N)N1O>>CC(=N)/[N+]([O-])=C/N.S  0.1
CCC(=S)OC(O)S>>CCC(=S)OC=O.S  10.0
CC(S)N(C)C1=CC1>>C=CN(C)C1=CC1.S  18.1
CC(CO)C/C=C(/O)S>>CC(CO)CC=C=O.S  13.2
CC(S)(S)CC1(O)CN1>>C/C(S)=C\C1(O)CN1.S  19.1
CC=C=C(S)OCN>>C=CC#COCN.S  26.8
CC1(S)NN1>>CC1=NN1.S  27.8
CC1(S)NN1>>C=C1NN1.S  32.0
COC(C)(C)C1(S)CC1>>COC(C)(C)C1=CC1.S  45.5